Isomers, calculated energies in kJ/mol (gas phase, electronic energies; best shapes found; machine-learned potential)

COCC1(C)O/C1=C/C=S  0
COCC(C)(O)C#CC=S  14 ± 3
COCC(C)=C=C=CSO  84 ± 3
COCC1(O)CC1=C=CS  94 ± 3
COCC1(C)OC1=C=CS  97 ± 3

---

COC(=N)C(N)(N)CCl  0
CC(N)(N)C(=N)OCCl  2 ± 3
COC(=N)C(N)([NH3+])[CH-]Cl  256 ± 3

---

CO/C(C)=C(\C)C(=C=O)CN  0
C=C(OC)[C@@]1(C)C(=O)[C@@H]1CN  74 ± 3
C=[O+][C-](C)C(C)C(=C=O)CN  202 ± 3

---

CC(=O)CC(C=O)C[Si](C)(C)C  0
CC1(O)CC(C[Si](C)(C)C)=CO1  15 ± 4
CC1=C[C@@H](C[Si](C)(C)C)[C@H](O)O1  17 ± 4
CC(=O)C/C(=C\O)C[Si](C)(C)C  26 ± 4
C=C1C[C@@H](C[Si](C)(C)C)[C@H](O)O1  28 ± 4
C/C(O)=C\C(C=O)C[Si](C)(C)C  52 ± 4

---

O=C1C2CP12  0
O=C=C1CP1  23 ± 2
O=CC1=PC1  41 ± 2
C=C1PC1=O  79 ± 2
C1#COPC1  305 ± 8

---

O=C1C[C@@H](Br)[C@H](O)O1  0
O=C1C[C@@H](Br)[C@@H](O)O1  8 ± 2
O=C1O[C@@H](O)C[C@H]1Br  12 ± 2
O=CC(Br)CC(=O)O  13 ± 2
O=C(O)C/C(Br)=C\O  55 ± 2
OC1=C[C@@H](Br)[C@@H](O)O1  83 ± 2
OC1=C[C@@H](Br)[C@H](O)O1  90 ± 2